Substituent effects on [R]COC(=N)CSC, calculated (electronic energies, gas phase; products apart; closed-shell steps only; lowest routes found; ±3 kJ/mol)

R = 4-aminophenyl: CSCC(=N)OCc1ccc(N)cc1 → CSCC#N.Nc1ccc(CO)cc1

barrier, reaction energy (kJ/mol)
R = chloromethyl, 274, 54
R = ethyl, 277, 64
R = methoxycarbonyl, 278, 43
R = difluoromethyl, 278, 53
R = H, 280, 64
R = acetamido, 291, 58
R = 4-aminophenyl, 292, 61